Easiest reactions found, calculated (gas phase, electronic energies; products apart; closed-shell steps only; machine-learned potential, ±0.6 kcal/mol)

From CCNOCC(C)(C)F
- CC(C)(F)CO.CC=N: Ea = 59.0 kcal/mol, reaction energy -23.4 kcal/mol
- CCNOC=C(C)C.F: Ea = 59.9 kcal/mol, reaction energy +14.1 kcal/mol  (loss of hydrogen fluoride)